Loss of carbon monoxide, calculated barrier and reaction energy (electronic energies, gas phase; relative to the pair in contact; products in contact; closed-shell steps only)

(barrier, reaction energy; kcal/mol)
- O=COc1ccccc1.[Cl-] → Oc1ccccc1.[C-]#[O+].[Cl-]: 26.1 ± 0.7, -9.4 ± 0.7
- N#CC=O.[Br-] → C#N.[Br-].[C-]#[O+]: 34.7 ± 0.3, -6.6 ± 0.4
- CSC=O.[Br-] → CS.[Br-].[C-]#[O+]: 38.8 ± 0.3, 4.2 ± 0.4
- O=CC(F)(F)F.[Br-] → FC(F)F.[Br-].[C-]#[O+]: 56.5 ± 0.5, -7.5 ± 0.5
- O=CC1CC1.[Cl-] → C1CC1.[C-]#[O+].[Cl-]: 73.5 ± 0.4, 7.7 ± 0.4
- O=CC1CCC1.[Br-] → C1CCC1.[Br-].[C-]#[O+]: 81.4 ± 0.5, 5.4 ± 0.5